Computed reactions, easiest found (gas phase, electronic energies; reactants and products apart)

Reactions of BC1CC1(C)C.C#CC(N)CS

| product | barrier (eV) | reaction energy (eV) |
|---|---|---|
| CC1(C)C[C@H]1B/C=C/[C@@H](N)CS | 0.13 ± 0.04 | -2.20 ± 0.04 |

Reactions of C[BH2-][O+](C)CS

| product | barrier (eV) | reaction energy (eV) |
|---|---|---|
| C=S.CBOC.[H][H] | 1.41 ± 0.02 | 0.11 ± 0.02 |
| C=S.C[BH2-][OH+]C | 2.17 ± 0.02 | 0.88 ± 0.02 |
| CBOC.CS | 2.39 ± 0.02 | -1.59 ± 0.02 |
| C.CBOCS | 2.69 ± 0.02 | -1.79 ± 0.02 |
| C=[O+][BH2-]C.CS | 2.73 ± 0.02 | 0.58 ± 0.02 |
| BOCS.CC | 3.41 ± 0.02 | -1.14 ± 0.02 |
| C[BH-]1C[O+]1CS.[H][H] | 3.70 ± 0.02 | 0.97 ± 0.02 |

Reactions of CSC(S)C(C)(C)CO

| product | barrier (eV) | reaction energy (eV) |
|---|---|---|
| CC(C)(C=S)CO.CS | 1.69 ± 0.03 | 0.84 ± 0.03 |
| CC[C@]1(C)S[C@@H]1SC.O | 2.94 ± 0.03 | 0.23 ± 0.03 |
| CC(C)CO.CSC=S | 3.27 ± 0.03 | 0.61 ± 0.03 |
| C=[S+][CH-]S.CC(C)CO | 3.74 ± 0.09 | 2.36 ± 0.03 |
| C=C(C)C(S)SC.CO | 3.76 ± 0.09 | 1.12 ± 0.03 |
| C=O.CSC(S)C(C)C | 4.08 ± 0.03 | 0.85 ± 0.03 |
| CSC(S)CC(C)(C)O | 4.19 ± 0.03 | -0.15 ± 0.03 |